Dissociation, calculated reaction energy and barrier (gas phase, no zero-point energy; products apart, ions in contact; closed-shell steps only; from a machine-learned potential)

reaction energy, barrier in eV
- CC[C@@]1(SN)OC[C@@]1(Cl)CO → CCC1=[O+]CC1(Cl)CO.N[S-]: 2.36 ± 0.09, 2.37 ± 0.09
- CCOC#CN=C=NC=O → CCO[C]C#N.[C-]#[N+]C=O: 1.51 ± 0.03, 2.68 ± 0.03
- ON[C@@H]1C[C@@H](O)C(O)=CNN1 → OC1=CN[NH+]=CCC1O.[NH-]O: 2.70 ± 0.09, 2.92 ± 0.09
- CSC1(Br)CCCN1 → CSC1=[NH+]CCC1.[Br-]: -0.18 ± 0.03, 0.20 ± 0.03
- NC1(N=C=O)OPCS1 → N#C[O-].[NH2+]=C1OPCS1: 0.87 ± 0.03, 0.92 ± 0.03
- FC(F)(F)OC1CSCS1 → C1=[S+]CSC1.[O-]C(F)(F)F: 1.78 ± 0.03, 1.81 ± 0.03
- C=CNSC(O)(C#CCl)CN → C=CN[S-].NCC(=[OH+])C#CCl: 1.61 ± 0.09, 1.68 ± 0.09
- CC(C)(O)C(C)(N)Br → CC(=[NH2+])C(C)(C)O.[Br-]: 0.31 ± 0.03, 0.80 ± 0.03